Computed reactions, easiest found (electronic energies, gas phase; reactants and products apart; ±1.8 kJ/mol)

reaction, barrier, reaction energy (kJ/mol)
BC.C#CCCl -> C=C(BC)CCl | -10 | -223
BC.C#CCCl -> CB/C=C/CCl | -9 | -225
BC.C#CCCl -> B/C(=C\C)CCl | 61 | -180
BC.C#CCCl -> B/C=C(\C)CCl | 61 | -186
BC.C#CCCl -> CBC#CCCl.[H][H] | 67 | -47
BC.C#CCCl -> CB/C(C)=C/Cl | 151 | -239
BC.C#CCCl -> B/C=C(/C)CCl | 154 | -187